C=C=COC(F)(F)F with 5 partners: lowest calculated barriers found (gas phase, electronic energies; relative to separate molecules; closed-shell steps only; machine-learned potential, ±0.8 kcal/mol)

| partner | products | barrier (kcal/mol) | reaction energy (kcal/mol) |
|---|---|---|---|
| phosphine | [CH2-]/C([PH3+])=C/OC(F)(F)F | 30.3 | +23.8 |
| formonitrile oxide | FC(F)(F)O/C=C1\C=NOC1 | 10.4 | -61.2 |
| vinyl alcohol | C/C(=C/OC(F)(F)F)CC=O | 22.3 | -50.9 |
| formic acid | C=CC(OC=O)OC(F)(F)F | 32.8 | -31.6 |
| hydroxylamine | NOC/C=C\OC(F)(F)F | 45.5 | -30.9 |